Computed reactions, easiest found (gas phase, no zero-point energy; reactants and products apart; closed-shell steps only)

# C=CCCBN.S=C1C=NPC1
- C[C@H](CCBN)[C@H]1N=PCC1=S: activation energy 18.3 ± 0.8 kcal/mol; ΔE -24.0 ± 0.8 kcal/mol  (addition)
- CC(CCBN)SC1=CN=[PH]=C1: activation energy 18.8 ± 0.8 kcal/mol; ΔE -28.1 ± 0.8 kcal/mol  (addition)
- NBC/C=C\CC1NPCC1=S: activation energy 27.1 ± 0.9 kcal/mol; ΔE -21.9 ± 0.8 kcal/mol  (addition)
- NBCCC1CN2C=C(CP2)S1: activation energy 39.4 ± 0.8 kcal/mol; ΔE 17.6 ± 0.9 kcal/mol  ([4+2] cycloaddition)
- NBCCCCP1CC(=S)C=N1: activation energy 46.5 ± 0.9 kcal/mol; ΔE -29.9 ± 0.8 kcal/mol  (addition)

---

# C=C(C)NC=S.NOC(Cl)CF
- CC(C)(NC=S)C(Cl)(CF)ON: activation energy 65.1 ± 2.2 kcal/mol; ΔE -19.0 ± 0.8 kcal/mol  (addition)

---

# CC1=CNC[C@H]2C(=O)[C@@]12C
- CC1=C(C)C([O-])=CC[NH+]=C1: activation energy 23.5 ± 0.7 kcal/mol; ΔE 7.1 ± 0.7 kcal/mol  (ring opening)
- C=CC(=O)/C(C)=C(\C)C=N: activation energy 48.3 ± 0.7 kcal/mol; ΔE -6.5 ± 0.7 kcal/mol
- C=C1C(=O)CCNC=C1C: activation energy 78.7 ± 0.7 kcal/mol; ΔE -21.9 ± 0.7 kcal/mol

---

# NC=C=NON1NO1
- N#CC(N)ON1NO1: activation energy 7.1 ± 2.1 kcal/mol; ΔE -58.2 ± 0.6 kcal/mol  ([1,3] shift of a group)
- NC=C=NO/N=N/O: activation energy 55.5 ± 0.7 kcal/mol; ΔE -50.7 ± 0.6 kcal/mol

---

# C/C=C(\Cl)C(C)ON(C)C
- C/C=C(\Cl)C(C)O.C=NC: activation energy 59.2 ± 0.7 kcal/mol; ΔE -15.2 ± 0.7 kcal/mol

---

# C=C=C(C)C(C)N(C)NC
- C=CN(C)NC.CC#CC: activation energy 58.2 ± 0.8 kcal/mol; ΔE 17.8 ± 0.7 kcal/mol
- C=C=C(C)/C(C)=N\C.CN: activation energy 65.2 ± 2.1 kcal/mol; ΔE -8.6 ± 0.7 kcal/mol  (loss of methylamine)
- C=C=C(C)C(C)NC.C=N: activation energy 69.5 ± 0.7 kcal/mol; ΔE -2.8 ± 0.7 kcal/mol